Lowest calculated barriers found (gas phase, no zero-point energy; relative to separate molecules; products apart, ions in contact; closed-shell steps only; machine-learned potential)

reaction, barrier, reaction energy (kcal/mol)
Cc1ccc(C2=CCC2)cc1.NN -> Cc1ccc([C@@H]2CC[C@H]2NN)cc1 | 44.8 ± 0.9 | -21.3 ± 0.9
C=[N+]=[N-].CC(=O)NC1=CCC1 -> CC(=O)N[C@@]12CC[C@@H]1N=NC2 | 16.8 ± 0.8 | -38.6 ± 0.8
C=[N+]=[N-].CC(=O)NC1=CCC1 -> CC(=O)N[C@@]12CC[C@@H]1CN=N2 | 18.4 ± 0.8 | -42.2 ± 0.8
C=[N+]=[N-].CC(=O)NC1=CCC1 -> C=N[N-]C1CC/C1=[NH+]\C(C)=O | 31.6 ± 0.8 | 30.7 ± 2.1
C=[N+]=[N-].CC(=O)NC1=CCC1 -> C=NNC1=C(NC(C)=O)CC1 | 57.4 ± 0.8 | -24.4 ± 0.8
C=[N+]=[N-].CC(=O)NC1=CCC1 -> C=N/N=C/C/C=C/NC(C)=O | 71.5 ± 0.8 | -30.5 ± 0.8
CCC(=N)C(C)=O -> C=C(O)C(=N)CC | 71.0 ± 0.5 | 5.5 ± 0.5
CCC(=N)C(C)=O -> C=C.CC(=O)C=N | 85.2 ± 2.1 | 30.9 ± 0.5
CCC(=N)C(C)=O -> CCC1=NC1(C)O | 89.0 ± 0.5 | 28.5 ± 0.5
CCC(=N)C(C)=O -> CC.CC(=O)C#N | 100.9 ± 0.5 | 14.2 ± 0.5
C=CC(=C)OC.N#CC1=CCC1 -> COC1=CC[C@@H]2CC[C@]2(C#N)C1 | 20.5 ± 0.9 | -46.9 ± 0.8
C=CC(=C)OC.N#CC1=CCC1 -> C=C(OC)[C@@H](C)[C@H]1CC=C1C#N | 33.2 ± 0.8 | -25.3 ± 0.8
CC(C)(C)C1=CCC1.F -> CC(C)(C)C1(F)CCC1 | 40.2 ± 0.6 | -19.2 ± 0.6
CC(C)(C)C1=CCC1.F -> CC(C)(C)[C@@H]1CC[C@H]1F | 47.0 ± 0.6 | -17.2 ± 0.6
OB(O)c1ncccc1CCl -> C=C1C=CC(Cl)N=C1B(O)O | 68.1 ± 0.8 | 27.2 ± 0.8
OB(O)c1ncccc1CCl -> OB(O)C1=NC=C[C@@H]2[C@@H](Cl)[C@H]12 | 81.8 ± 2.1 | 35.8 ± 0.8
C=CC=C.C=CCC1=CCC1 -> C=CC[C@@]12CC=CC[C@@H]1CC2 | 22.9 ± 0.5 | -45.6 ± 0.4
C=CC=C.C=CCC1=CCC1 -> C=CCC1=CC[C@@H]1[C@H](C)C=C | 35.2 ± 0.4 | -22.8 ± 0.4
C=CC=C.C=CCC1=CCC1 -> C=CCC1=CCC1C/C=C\C | 51.6 ± 2.0 | -22.6 ± 0.4
C/C=C(\N)C(Cl)CO -> C=O.CC/C(N)=C/Cl | 36.7 ± 0.6 | 20.9 ± 0.6
C/C=C(\N)C(Cl)CO -> C/C=C(\N)CC=O.Cl | 54.7 ± 0.6 | 8.9 ± 0.6
C/C=C(\N)C(Cl)CO -> C=C(Cl)/C(N)=C/C.O | 74.5 ± 0.6 | 12.8 ± 0.6
F.O=C(O)C1=CCC1 -> OC(O)=C1CCC1F | 28.6 ± 0.6 | 8.4 ± 0.6
F.O=C(O)C1=CCC1 -> O.O=C(F)C1=CCC1 | 41.5 ± 0.6 | 5.7 ± 0.6
F.O=C(O)C1=CCC1 -> O=C(O)[C@@H]1CC[C@H]1F | 45.9 ± 0.6 | -17.7 ± 0.6
F.O=C(O)C1=CCC1 -> O=C(O)C1(F)CCC1 | 51.1 ± 0.6 | -15.3 ± 0.6
OCC1=CCC1.c1ccncc1 -> OC[C@@]12CC[C@@H]1[C@@H]1C=C[C@H]2N=C1 | 28.1 ± 0.9 | -11.0 ± 0.9
OCC1=CCC1.c1ccncc1 -> OC[C@@]12CC[C@@H]1[C@H]1C=C[C@@H]2C=N1 | 29.8 ± 0.9 | -10.6 ± 0.9
OCC1=CCC1.c1ccncc1 -> O/C=C1/CC[C@@H]1[C@H]1C=CC=NC1 | 49.1 ± 0.8 | 0.0 ± 0.8
OCC1=CCC1.c1ccncc1 -> OCC1=C(C2C=CNC=C2)CC1 | 63.9 ± 0.9 | 2.9 ± 0.8
CS(=O)C1=CCC1.O=CO -> CS(=O)C1(OC=O)CCC1 | 36.0 ± 0.7 | -19.6 ± 0.7
CS(=O)C1=CCC1.O=CO -> C[S+](O)[C-]1CCC1C(=O)O | 55.7 ± 0.7 | -6.8 ± 0.7
CS(=O)C1=CCC1.O=CO -> C[S+]=C1CCC1.O=C([O-])O | 55.9 ± 0.7 | -16.7 ± 0.7
CS(=O)C1=CCC1.O=CO -> CS(=O)C1=CCC1OCO | 58.6 ± 0.7 | 6.6 ± 0.7
CS(=O)C1=CCC1.O=CO -> C[S+](OC=O)[C-]1CCC1O | 70.2 ± 0.7 | 3.0 ± 0.7
C/C(CN)=C1/SSC1O -> C/C(CN)=C(\C=O)SS | 33.2 ± 2.1 | -5.1 ± 0.6
C/C(CN)=C1/SSC1O -> C[C@@]1(CN)S[C@@H](O)C1=S | 46.6 ± 2.1 | -1.5 ± 0.6
C/C(CN)=C1/SSC1O -> C=C(CN)C1=CSS1.O | 67.2 ± 0.6 | 9.4 ± 0.6
C/C(CN)=C1/SSC1O -> CC(CN)C(=S)C(O)=S | 70.1 ± 2.1 | -10.0 ± 0.6